Computed reactions and barriers (gas phase, electronic energies; closed-shell steps only; ±2 kJ/mol)

FC(F)[N:1]1C=C[CH2:2]C1>>FC(F)[NH+:1]1C=C[CH-:2]C1
broken C2–H3; formed N1–H3
activation energy 315 kJ/mol; ΔE 237 kJ/mol

F[CH:3]([N:2]1C=CC[CH2:1]1)[F:4]>>F/[CH:3]=[N:2]/C=C\C[CH2:1][F:4]
broken C1–N2, C3–F4; formed C1–F4
activation energy 367 kJ/mol; ΔE 60 kJ/mol